Isomers, calculated energies in kcal/mol (gas phase, electronic energies; best shapes found; from a machine-learned potential, ±0.6 kcal/mol)

C/C=C1/CC(C)BO1  0.0
C=CC1=[O+][BH2-]C(C)C1  35.2
BOC1(C)C/C1=C/C  45.1
C/C=C1/CC2(C)[BH2-][O+]12  63.4

C#CC1(C)CCC(=N)O1  0.0
C#CC1(C)CCC=NO1  38.8
C#CC(=C)CCCN=O  63.3
C#CC1(C)CC[C]NO1  72.7